Loss of ammonia, calculated (electronic energies, gas phase; products apart; closed-shell steps only; from a machine-learned potential, ±0.6 kcal/mol)

(reaction energy; kcal/mol)
CC[C@@](C)(Cl)O[C@](C)(N)Cl | C=C(Cl)OC(C)(Cl)CC.N | +23
NC(=O)Nc1ccccc1 | N.O=C=Nc1ccccc1 | +20
CP(C)NC(N)=O | CP(C)N=C=O.N | +16
NCNC(N)=O | N.NCN=C=O | +23
N[C@@](O)(F)OC[C@@H](S)Cl | N.O=C(F)OCC(S)Cl | +4